Calculated reactions, lowest barriers found (gas phase, electronic energies; reactants and products apart; closed-shell steps only; from a machine-learned potential)

O=C(CS)C(=O)PC(O)Cl
1. O=C(CS)C(O)=P.O=CCl; Ea = 131 ± 3 kJ/mol, ΔE = +35 ± 3 kJ/mol
2. Cl.O=C(CS)C(=O)/P=C\O; Ea = 137 ± 3 kJ/mol, ΔE = +26 ± 3 kJ/mol
3. Cl.O=CPC(=O)C(=O)CS; Ea = 145 ± 3 kJ/mol, ΔE = +48 ± 3 kJ/mol
4. O=C(CS)/C(O)=P/C(O)Cl; Ea = 203 ± 3 kJ/mol, ΔE = -13 ± 3 kJ/mol
5. O=C(CS)/C(O)=P\C(O)Cl; Ea = 215 ± 3 kJ/mol, ΔE = +31 ± 3 kJ/mol
6. O.O=C(CS)C(=O)/P=C/Cl; Ea = 220 ± 3 kJ/mol, ΔE = +61 ± 3 kJ/mol
7. C=S.O=CC(=O)PC(O)Cl; Ea = 292 ± 4 kJ/mol, ΔE = +138 ± 3 kJ/mol

---

C=NC(C=O)SC(C)=N
1. CC(=S)NC/N=C/C=O; Ea = 135 ± 3 kJ/mol, ΔE = -42 ± 3 kJ/mol
2. C=N[C@@H]1SC(=C)N[C@H]1O; Ea = 191 ± 3 kJ/mol, ΔE = -14 ± 3 kJ/mol
3. C#N.CC(=N)S/C=C/O; Ea = 211 ± 3 kJ/mol, ΔE = +28 ± 3 kJ/mol
4. C=NC(S)C=O.CC#N; Ea = 222 ± 3 kJ/mol, ΔE = +34 ± 3 kJ/mol
5. CC(=N)SC1=NCOC1; Ea = 239 ± 3 kJ/mol, ΔE = -46 ± 3 kJ/mol
6. C=N/C=C/ONC(C)=S; Ea = 259 ± 3 kJ/mol, ΔE = +175 ± 3 kJ/mol
7. C=NC(C=O)SC(=C)N; Ea = 291 ± 3 kJ/mol, ΔE = +33 ± 3 kJ/mol

---

C=C1C2SCN12.CN1[C]C=CC1
1. C=C1[C@@H]2S[C@H]([C@H]3C=CCN3C)N12; Ea = 103 ± 4 kJ/mol, ΔE = -193 ± 4 kJ/mol

---

CNNSC(O)(F)C(F)=C=S
1. C[NH2+]N[S-].O=C(F)C(F)=C=S; Ea = 86 ± 3 kJ/mol, ΔE = +127 ± 3 kJ/mol
2. CN=N.OC(F)(S)C(F)=C=S; Ea = 126 ± 3 kJ/mol, ΔE = +50 ± 3 kJ/mol
3. CNNSC(=O)C(F)=C=S.F; Ea = 157 ± 3 kJ/mol, ΔE = -3 ± 3 kJ/mol
4. CNNSC(=O)F.FC#CS; Ea = 229 ± 3 kJ/mol, ΔE = +109 ± 3 kJ/mol
5. C=NN.OC(F)(S)C(F)=C=S; Ea = 330 ± 3 kJ/mol, ΔE = +41 ± 3 kJ/mol

---

C/N=C1\C2=CO[C@@H]2SC[C@@H]1N
1. C=NC1=C2CO[C@@H]2SC[C@@H]1N; Ea = 140 ± 3 kJ/mol, ΔE = +18 ± 3 kJ/mol
2. C/N=C(\C1=COC1)C(N)C=S; Ea = 244 ± 3 kJ/mol, ΔE = +70 ± 3 kJ/mol
3. C#C/C(=N\C)C(N)CSC=O; Ea = 289 ± 3 kJ/mol, ΔE = +5 ± 3 kJ/mol
4. C=C(N)/C(=N/C)C1=COC1S; Ea = 311 ± 3 kJ/mol, ΔE = +34 ± 3 kJ/mol

---

CCB1CC=C(C[SiH2]C)C1=O
1. CCB1CC=C2C[Si@@H](C)O[C@@H]12; Ea = 220 ± 3 kJ/mol, ΔE = -122 ± 3 kJ/mol
2. CC[B-]12CC1/C(=C/[SiH2]C)C2=[OH+]; Ea = 235 ± 9 kJ/mol, ΔE = +134 ± 3 kJ/mol
3. CCB1C[C@@H]2C[SiH2]C[C@H]2C1=O; Ea = 387 ± 3 kJ/mol, ΔE = -5 ± 3 kJ/mol

---

CCC[C@@H](NN)[C@](C)(O)CC
1. C.CCCC(NN)C(=O)CC; Ea = 366 ± 3 kJ/mol, ΔE = +30 ± 3 kJ/mol
2. CC.CCCC(NN)C(C)=O; Ea = 371 ± 3 kJ/mol, ΔE = +31 ± 3 kJ/mol
3. CCCC(NN)C(C)(C)CO; Ea = 417 ± 3 kJ/mol, ΔE = +29 ± 3 kJ/mol
4. C/C=C(\C)O.CCCCNN; Ea = 467 ± 3 kJ/mol, ΔE = +93 ± 3 kJ/mol

---

C=C(CC1(F)CNC1)SC
1. C=C(CC1=CNC1)SC.F; Ea = 266 ± 3 kJ/mol, ΔE = +82 ± 3 kJ/mol
2. C=C([CH-]C1(F)CNC1)[SH+]C; Ea = 338 ± 3 kJ/mol, ΔE = +295 ± 3 kJ/mol
3. C=C(/C=C(/F)CNC)SC; Ea = 342 ± 9 kJ/mol, ΔE = -3 ± 3 kJ/mol
4. CSC1CN2CC(F)(C1)C2; Ea = 404 ± 3 kJ/mol, ΔE = -31 ± 3 kJ/mol